Isomers, calculated energies in eV (gas phase, electronic energies; best shapes found)

CCC(=N)N=N < N=C1CC[NH2+][N-]1 < C/C=C(/[NH-])[NH+]=N
0.00, 0.49 ± 0.02, 1.47 ± 0.09

O=C=N[SiH2]CBr < O=C=NC[SiH2]Br < BrC1=NC[SiH2]O1 < O=C(Br)N1C[SiH2]1 < O=[C-][N+](=[SiH2])CBr
0.00, 0.21 ± 0.02, 0.84 ± 0.02, 1.89 ± 0.02, 3.32 ± 0.02

O=C[C@]12CCS[C@H](C1)[C@H](O)C2 < O=C[C@]12CCO[C@H](C1)SCC2 < OC1OC=CC12CCSCC2 < O=CCC1(C=O)CCSCC1 < C=CC(C=O)(CC=O)CCS
0.00, 0.28 ± 0.03, 0.30 ± 0.03, 0.32 ± 0.03, 1.27 ± 0.03

N=c1c(=O)ccc1=S < N=C1S/C1=C/C=C=O < N=C1C(=O)C=C=C1S
0.00, 1.43 ± 0.02, 2.41 ± 0.09